Calculated relative energies of isomers, kJ/mol (gas phase, no zero-point energy; best shapes found; ±3 kJ/mol)

isomer,energy
C=CNC(C)(CC)O[SiH2]N,0
CC[C@]1(C)N[C@@H](C)N([SiH3])O1,285
C=CNC(C)(CC)ON[SiH3],338

isomer,energy
CCCC(Cl)C(C)=N,0
CCC/C(Cl)=C(/C)N,12
[CH2-]/C([NH3+])=C(\Cl)CCC,276

isomer,energy
C/C=C(/OC)C(=O)CN,0
C=C/C(OC)=C(/O)CN,38
C=C/C(OC)=C(\O)CN,41
COC1=CCC1(O)CN,61
CO[C@]12CC[C@@]1(CN)O2,115
CO[C][C@H]1C[C@]1(O)CN,263

isomer,energy
C=C1C=CC(CC(=N)F)C1,0
C=C/C=C/C(C)=C\C(=N)F,50
C=C=C/C=C(\C)CC(=N)F,119